Computed reactions, easiest found (gas phase, no zero-point energy; reactants and products apart)

Reactions of CC(O)(O)N(O)C#CO
1. CC(=O)O.OC=C=NO; Ea = 116 ± 3 kJ/mol; ΔE -88 ± 3 kJ/mol  (loss of acetic acid)
2. CC(=O)O.N#C[C]O.O; Ea = 134 ± 3 kJ/mol; ΔE -89 ± 3 kJ/mol
3. CC(=O)N(O)C#CO.O; Ea = 180 ± 3 kJ/mol; ΔE -4 ± 3 kJ/mol  (loss of water)


Reactions of C=C(F)CSC(C)CC
1. C=C(C)F.CCC(C)=S; Ea = 175 ± 3 kJ/mol; ΔE 60 ± 3 kJ/mol
2. C=C(F)CS.C=CCC; Ea = 298 ± 3 kJ/mol; ΔE 104 ± 3 kJ/mol
3. C=C=CSC(C)CC.F; Ea = 310 ± 3 kJ/mol; ΔE 103 ± 3 kJ/mol  (loss of hydrogen fluoride)
4. C#CCSC(C)CC.F; Ea = 321 ± 3 kJ/mol; ΔE 116 ± 3 kJ/mol  (loss of hydrogen fluoride)
5. C=C(F)CC.CCC=S; Ea = 385 ± 9 kJ/mol; ΔE 82 ± 3 kJ/mol


Reactions of C[C@H]1C=N[C@H](O)S1
1. C[C@@H]1S[C@H]1/N=C/O; Ea = 166 ± 2 kJ/mol; ΔE 25 ± 2 kJ/mol  ([1,3] shift of a group)
2. CC(S)/C=N\C=O; Ea = 172 ± 2 kJ/mol; ΔE 36 ± 2 kJ/mol
3. CC(C=N)SC=O; Ea = 213 ± 2 kJ/mol; ΔE 17 ± 2 kJ/mol
4. CC(=S)C/N=C/O; Ea = 227 ± 2 kJ/mol; ΔE 37 ± 2 kJ/mol
5. Cc1cncs1.O; Ea = 253 ± 2 kJ/mol; ΔE -26 ± 2 kJ/mol  (loss of water)
6. C[C@@H]1SC=N[C@H]1O; Ea = 283 ± 2 kJ/mol; ΔE -18 ± 2 kJ/mol  ([1,3] shift of a group)


Reactions of C=C=CCS.O=C1CP1Br
1. OC1(CC#CCS)CP1Br; Ea = 113 ± 3 kJ/mol; ΔE -120 ± 3 kJ/mol  (addition)
2. C=C(/C=C/S)C1(O)CP1Br; Ea = 114 ± 3 kJ/mol; ΔE -179 ± 3 kJ/mol  (addition)
3. C#C[C@H](CS)[C@@]1(O)CP1Br; Ea = 121 ± 3 kJ/mol; ΔE -103 ± 3 kJ/mol  (addition)
4. C=C(/C=C/S)OC1CP1Br; Ea = 141 ± 3 kJ/mol; ΔE -152 ± 3 kJ/mol  (addition)
5. C=C(CCS)OC1=CP1Br; Ea = 146 ± 3 kJ/mol; ΔE -113 ± 3 kJ/mol  (addition)
6. C#C[C@H](CS)O[C@@H]1CP1Br; Ea = 162 ± 3 kJ/mol; ΔE -59 ± 3 kJ/mol  (addition)


Reactions of C=C(S)[C@H]1CCC[C@@H](C)C1
1. CC(=S)[C@H]1CCC[C@@H](C)C1; Ea = 227 ± 3 kJ/mol; ΔE -20 ± 3 kJ/mol  ([1,3] hydrogen shift)


Reactions of COC(C)=C=C1C=CNO1
1. CO/C(C)=C1\C(=O)C1C=N; Ea = 113 ± 9 kJ/mol; ΔE -101 ± 3 kJ/mol  ([3,3] sigmatropic shift)
2. CO/C(C)=C/c1ccno1; Ea = 306 ± 3 kJ/mol; ΔE -193 ± 3 kJ/mol  ([1,5] hydrogen shift)